Calculated reaction energies (gas phase, electronic energies; products apart; closed-shell steps only; machine-learned potential, ±0.8 kcal/mol)

reactant: CS(=O)Cc1cccc(-c2cccs2)c1
product: C[S+](O)[CH-]c1cccc(-c2cccs2)c1
reaction energy: 26 kcal/mol

reactant: Cc1cccc(CC(N)=O)c1
product: C=C1C=C(C)C=CC1.N=C=O
reaction energy: 48 kcal/mol

reactant: Cc1cccc(CC(N)=O)c1
product: Cc1cccc(C)c1.N=C=O
reaction energy: 16 kcal/mol

reactant: Cc1cccc(CC(N)=O)c1
product: CC1=C[C@H]2CC(=O)N[C@@H]2C=C1
reaction energy: 27 kcal/mol

reactant: Cc1cccc(CC(N)=O)c1
product: C[C@H]1C=C[C@@H]2NC(=O)CC2=C1
reaction energy: 26 kcal/mol

reactant: Cc1cccc(CC(N)=O)c1
product: C[C@H]1C=CC=C2CC(=O)N[C@@H]21
reaction energy: 22 kcal/mol

reactant: Cc1cccc(CC(N)=O)c1
product: CC1=C[C@H]2CC(=N)O[C@@H]2C=C1
reaction energy: 44 kcal/mol

reactant: CS(=O)Cc1cccc(C(=O)O)c1
product: [CH2-][S+](O)Cc1cccc(C(=O)O)c1
reaction energy: 30 kcal/mol

reactant: CS(=O)Cc1cccc(C(=O)O)c1
product: [CH2-][S+]1CC2C=C(C(=O)O)C=CC2O1
reaction energy: 53 kcal/mol

reactant: COOc1cccc(C)c1
product: COC1C(=O)C=CC=C1C
reaction energy: -35 kcal/mol

reactant: COOc1cccc(C)c1
product: C=O.CC1=CC=CC(=O)C1
reaction energy: -30 kcal/mol

reactant: C#CCc1cccc(CC2CO2)c1
product: C#CCc1cccc(/C=C/CO)c1
reaction energy: -13 kcal/mol

reactant: C#CCc1cccc(CC2CO2)c1
product: C1=CC2=CC=C[C@H]2C(C[C@H]2CO2)=C1
reaction energy: -5 kcal/mol

reactant: N#CCCc1cccc(C(F)F)c1
product: C=C=NC1C=CC(C(F)F)=CC1=C
reaction energy: 62 kcal/mol

reactant: N#CCCc1cccc(C(F)F)c1
product: N=C=CCc1cccc(C(F)F)c1
reaction energy: 27 kcal/mol

reactant: CN(C)Cc1cccc(N[N+](=O)[O-])c1
product: CN(C)Cc1cccc(/N=[N+](\[O-])O)c1
reaction energy: 7 kcal/mol

reactant: Cc1cccc(F)c1
product: FC1=C[C@H]2C[C@H]2C=C1
reaction energy: 38 kcal/mol

reactant: Cc1cccc(F)c1
product: C=C1C=CCC(F)=C1
reaction energy: 26 kcal/mol

reactant: Cc1cccc(F)c1
product: CC1=C=C(F)CC=C1
reaction energy: 74 kcal/mol

reactant: Cc1cccc(F)c1
product: CC1=C=CC=C(F)C1
reaction energy: 76 kcal/mol

reactant: N#CCc1cccc(Cc2ccc(N)cc2)c1
product: N#CCc1cccc(CC2=CCC(=N)C=C2)c1
reaction energy: 27 kcal/mol

reactant: C#Cc1cccc(CNC(C)=O)c1
product: C#Cc1ccccc1.C=NC(C)=O
reaction energy: 34 kcal/mol

reactant: c1cc(CC2CC2)cc(-c2ccco2)c1
product: CC/C=C/c1cccc(-c2ccco2)c1
reaction energy: -10 kcal/mol

reactant: CC(=O)CCc1cccc(C(=O)O)c1
product: C[C@]12CCC3=C[C@](C(=O)O)(C=C[C@H]31)O2
reaction energy: 57 kcal/mol